Isomers, calculated energies in kJ/mol (gas phase, electronic energies; best shapes found; from a machine-learned potential)

isomer,energy
CC1(OC(=O)Br)CCCO1,0
C[C@@]12C[C@@H](CO1)[C@@](O)(Br)O2,30 ± 3
C=CCC(C)(O)OC(=O)Br,39 ± 3
C=C(CCCO)OC(=O)Br,90 ± 3

---

isomer,energy
CC(=O)C/C=C\O,0
C=CC(C)OC=O,1 ± 1
C[C@@H]1C=C[C@@H](O)O1,16 ± 1
CC(O)/C=C\C=O,44 ± 1

---

isomer,energy
C/C(C=O)=C1/[C@H](C)C[C@@H]1F,0
CC1=C(/C(C)=C\O)C(F)C1,26 ± 3
C[C@@]1(C=O)[C@H]2[C@@H](F)C[C@]21C,34 ± 3
CO/C=C(/C)C1=CCC1F,90 ± 3

---

isomer,energy
CC1(F)N=C(N)C=C1P,0
CC1(P)N=C(N)C=C1F,19 ± 3
CC1=C(F)C(P)C(N)=N1,28 ± 3
C[C@@H]1N=C(N)[C@H]2P[C@@]12F,32 ± 3
CC1=NC(N)=CC1(F)P,48 ± 3

---

isomer,energy
CS(=O)(=O)c1cc(N)no1,0
CS(=O)(=O)c1cc(=N)[nH]o1,87 ± 3
Cn1oc(=S(=O)=O)cc1N,132 ± 3
NC1=NOC2(C1)CS2(=O)=O,141 ± 3
C=S(=O)(O)c1cc(N)no1,194 ± 3

---

isomer,energy
CC(F)(NC=O)SCS,0
C[C@@]1(F)N[C@H](O)SCS1,15 ± 3
CC(F)(/N=C\O)SCS,43 ± 3
C/C(F)=N/C(O)SCS,54 ± 3
C/C(F)=N\C(O)SCS,57 ± 3